Isomers by computed energy, kcal/mol (electronic energies, gas phase; best shapes found; machine-learned potential, ±0.6 kcal/mol)

isomer,energy
CC#C/C(=N\O)OC,0.0
CC#C/C(=[NH+]\[O-])OC,18.8
CC=C=C(N=O)OC,20.5

isomer,energy
CN/C=C1/CCCC1Cl,0.0
C=C1[C@H](Cl)CC[C@@H]1NC,6.4
C=C1CN(C)[C@H](C)[C@@H]1Cl,8.8
C=CC(Cl)C(=C)CNC,24.8
C=C[C@H](Cl)[C@]1(C)CN1C,31.8
C=C[C@]1(Cl)C[C@@H]1CNC,32.6

isomer,energy
C1=CC2(C=C[CH+]1)[C@H]1CCC[C@H]12,0.0
c1ccc(C2C[CH+]CC2)cc1,16.0
C1=C2[C@H]3[C@@H]([CH+]1)[C@H]3[C@@H]1CCC[C@H]21,37.3

isomer,energy
CC(C)=CC=C=C(F)C#N,0.0
CC(C)=CC#CC(F)=C=N,25.3
C=C(C)C=C=CC(F)=C=N,26.2
CC1(C)C=C=C=C(F)C1=N,37.6